Loss of chloride, calculated reaction energy and barrier (electronic energies, gas phase; relative to separate molecules; products in contact; from a machine-learned potential)

(reaction energy, barrier; kcal/mol)
OCC1=C=C(F)C(Cl)CN1 → OCc1cc(F)cc[nH+]1.[Cl-]: -39.7 ± 0.7, 45.0 ± 2.1
CC1NC[SiH2]1.ClC1NCN1 → C1=NCN1.CC1[NH2+]C[SiH2]1.[Cl-]: -16.8 ± 0.7, -4.4 ± 0.7
C=C(C)[C@](N)(N=S)[C@H](C)OCl → C=C(C)[C@]1(N)N=[S+]O[C@H]1C.[Cl-]: 0.8 ± 2.2, 20.1 ± 2.1
C1=NOC=NS1.ClN1NO1 → C1=NOC=NS1.N1=N[OH+]1.[Cl-]: 17.0 ± 0.7, 31.5 ± 0.9